Calculated reactions (gas phase, no zero-point energy; products apart; closed-shell steps only; machine-learned potential)

reactant: CP1C[Si:1](O)([OH:2])[CH:3]=C1Br
product: CP(C[Si:1](O)=[O:2])C(Br)=[CH2:3]
bonds: broken Si1-C3, O2-H4; formed C3-H4
barrier: 250 ± 3 kJ/mol
reaction energy: 154 ± 3 kJ/mol

reactant: CP1C(Br)=C[Si:2](O)([OH:3])[CH2:1]1
product: CP(/C(Br)=C\[Si:2](O)=[O:3])[CH3:1]
bonds: broken C1-Si2, O3-H4; formed C1-H4
barrier: 265 ± 3 kJ/mol
reaction energy: 153 ± 3 kJ/mol

reactant: CP1C(Br)=[CH:2][Si](O)(O)[CH2:1]1
product: CP1=C(Br)[CH2:2][Si](O)(O)[CH:1]=1
bonds: broken C1-H3; formed C2-H3
barrier: 293 ± 3 kJ/mol
reaction energy: 162 ± 3 kJ/mol

reactant: CP1C[Si](O)([OH:1])[CH:2]=[C:3]1Br
product: CP1C[Si@@]2(O)[O:1][C@H:2]2[C@@H:3]1Br
bonds: broken O1-H4; formed O1-C2, C3-H4
barrier: 324 ± 3 kJ/mol
reaction energy: 164 ± 3 kJ/mol

reactant: O[Si]1(O)C=C(Br)[P:2]([CH3:1])[CH2:3]1
product: O[Si](O)(/C=C(/Br)[P:2]=[CH2:1])[CH3:3]
bonds: broken C1-H4, P2-C3; formed C3-H4
barrier: 400 ± 3 kJ/mol
reaction energy: 108 ± 3 kJ/mol

reactant: C[CH:1]([NH2:2])[CH2:3][PH:4]O
product: C[CH:1]=[CH2:3].O[PH:4][NH2:2]
bonds: broken C1-N2, C3-P4; formed N2-P4
barrier: 225 ± 2 kJ/mol
reaction energy: 34 ± 2 kJ/mol

reactant: CC(N)[CH2:1][PH:2][OH:3]
product: CC(N)[CH3:1].[PH:2]=[O:3]
bonds: broken C1-P2, O3-H4; formed C1-H4
barrier: 301 ± 2 kJ/mol
reaction energy: 105 ± 2 kJ/mol

reactant: CC([NH2:1])[CH2:2][PH:3][OH:4]
product: CC([NH2+:1][PH:3][O-:4])[CH3:2]
bonds: broken C2-P3, O4-H5; formed N1-P3, C2-H5
barrier: 309 ± 2 kJ/mol
reaction energy: 21 ± 2 kJ/mol

reactant: OPC[CH:2]([CH3:1])[NH2:3]
product: OPC[CH:2]=[CH2:1].[NH3:3]
bonds: broken C1-H4, C2-N3; formed N3-H4
barrier: 316 ± 2 kJ/mol
reaction energy: 59 ± 2 kJ/mol

reactant: SOCC1=C[CH2:1][CH2:2]1
product: SOCC(C=[CH2:1])=[CH2:2]
bonds: broken C1-C2
barrier: 147 ± 2 kJ/mol
reaction energy: -41 ± 2 kJ/mol

reactant: C1C[CH:3]=[C:2]1CO[SH:1]
product: C1C[CH2:3][C:2]12CO[S:1]2
bonds: broken S1-H4; formed S1-C2, C3-H4
barrier: 260 ± 2 kJ/mol
reaction energy: -23 ± 2 kJ/mol

reactant: C1C[CH:3]=[C:2]1CO[SH:1]
product: C1C[C@@H:3]2[S:1]OC[C@@H:2]12
bonds: broken S1-H4; formed S1-C3, C2-H4
barrier: 293 ± 2 kJ/mol
reaction energy: -11 ± 2 kJ/mol

reactant: F/C([O:1][CH2:2][SH:3])=[C:4]1\C=CC1F
product: FC(=[O:1])[C@H:4]1C=C[C@@H]1F.[CH2:2]=[S:3]
bonds: broken O1-C2, S3-H5; formed C4-H5
barrier: 120 ± 3 kJ/mol
reaction energy: -29 ± 3 kJ/mol

reactant: F/C(OCS)=[C:1]1\C=C[CH:2]1F
product: FC(OCS)=[C:1]=C/C=[CH:2]/F
bonds: broken C1-C2
barrier: 165 ± 3 kJ/mol
reaction energy: 36 ± 3 kJ/mol

reactant: FC1/C(=[C:1](/F)OC[SH:2])C=[CH:3]1
product: F[C@@H]1C2=C[C@@H:3]1[S:2]CO[C@H:1]2F
bonds: broken S2-H4; formed C1-H4, S2-C3
barrier: 281 ± 9 kJ/mol
reaction energy: 14 ± 3 kJ/mol

reactant: F/[C:1](OCS)=C1\C=C[CH:2]1[F:3]
product: F[C:1](OCS)(C1=CC=[CH:2]1)[F:3]
bonds: broken C2-F3; formed C1-F3
barrier: 289 ± 3 kJ/mol
reaction energy: 90 ± 3 kJ/mol

reactant: FC1/C(=[C:1](/F)O[CH2:2]S)C=[CH:3]1
product: F[C@@H]1C([C@:1]2(F)O[C@@H:2]2S)=C[CH2:3]1
bonds: broken C2-H4; formed C1-C2, C3-H4
barrier: 345 ± 3 kJ/mol
reaction energy: -11 ± 3 kJ/mol